Calculated reaction energies (gas phase, electronic energies; products apart, ions in contact; machine-learned potential, ±0.7 kcal/mol)

reaction, reaction energy (kcal/mol)
CC(=O)N(C)C(N)F >> CC(=O)N(C)C=N.F  14.9
CC(=O)N(C)C(N)F >> C/N=C(\C)O.N=CF  29.5
CC(=O)N(C)C(N)F >> C=C(O)N(C)C(N)F  23.6
CC(=O)N(C)C(N)F >> CO/C(C)=N/C(N)F  14.9
CC(=O)N(C)C(N)F >> CNC(C)=O.N=CF  16.4
CC(=O)N(C)C(N)F >> C=NC(N)F.CC=O  37.6
N#CCCC([O-])(N=[N+]=[N-])OO >> N#CCCC(=O)OO.[N-]=[N+]=[N-]  -10.7
N#CCCC([O-])(N=[N+]=[N-])OO >> N#CCC/N=C(/[O-])OO.N#N  -40.2
N#CCCC([O-])(N=[N+]=[N-])OO >> [C-]#N.[N-]=[N+]=NC(=O)CCOO  27.0
C/C(=C(/N)SN)C(C)(C)O >> CC(C)=C(C)C(=N)SN.O  6.3
C/C(=C(/N)SN)C(C)(C)O >> C=C(C(N)=S)C(C)(C)O.N  -5.7
C/C(=C(/N)SN)C(C)(C)O >> C.C/C(O)=C(/C)C(=N)SN  9.6
C/C(=C(/N)SN)C(C)(C)O >> C/C=C(/N)SN.CC(C)=O  11.5